Reactions found by calculation (gas phase, no zero-point energy; products apart)

C[CH:4](N)[NH:3][N:2]=C=[CH2:1] → C([CH3:1])#[N:2].C[C:4](N)=[NH:3] (fragmentation): broken N2–N3, C4–H5; formed C1–H5; barrier 32.2 ± 0.6 kcal/mol   energy change -45.5 ± 0.5 kcal/mol

C=C=N[NH:1][CH:2](C)[NH2:3] → C=C=N/[N:1]=[CH:2]/C.[NH3:3] (loss of ammonia): broken N1–H4, C2–N3; formed N3–H4; barrier 51.4 ± 0.5 kcal/mol   energy change 9.8 ± 0.5 kcal/mol

C=C=N[NH:1][CH:2](C)[NH2:3] → C=C=N[NH2:1].C[CH:2]=[NH:3] (fragmentation): broken N1–C2, N3–H4; formed N1–H4; barrier 62.6 ± 0.5 kcal/mol   energy change 18.9 ± 0.5 kcal/mol

C=C=N[NH:1][CH:2](N)[CH3:3] → C=C=N[NH2:1].N[CH:2]=[CH2:3] (fragmentation): broken N1–C2, C3–H4; formed N1–H4; barrier 65.0 ± 0.5 kcal/mol   energy change 21.9 ± 0.5 kcal/mol


C[C:1](C(=O)C(F)(Br)[SiH3:3])=[O:2] → C[C@@H:1]1C(=O)[C@@](F)(Br)[SiH2:3][O:2]1 (rearrangement): broken Si3–H4; formed C1–H4, O2–Si3; barrier 51.6 ± 0.7 kcal/mol   energy change -32.2 ± 0.6 kcal/mol

F[C:4](Br)(C(C([CH3:1])=[O:2])=[O:3])[SiH3:5] → F/[C:4](Br)=C(/C(=[CH2:1])[O:2][SiH3:5])[OH:3] (rearrangement): broken C1–H6, C4–Si5; formed O2–Si5, O3–H6; barrier 55.4 ± 0.7 kcal/mol   energy change -1.7 ± 0.6 kcal/mol

CC(=O)C(C(F)(Br)[SiH3:2])=[O:1] → CC(=O)C(C(F)(Br)[SiH2-:2])=[OH+:1] ([1,4] hydrogen shift): broken Si2–H3; formed O1–H3; barrier 62.7 ± 0.6 kcal/mol   energy change 33.8 ± 0.7 kcal/mol

CC(=O)[C:1](C(F)(Br)[SiH3:3])=[O:2] → CC(=O)[C@:1]1([OH:2])[C@@](F)(Br)[SiH2:3]1 (rearrangement): broken Si3–H4; formed C1–Si3, O2–H4; barrier 63.4 ± 0.6 kcal/mol   energy change 22.6 ± 0.7 kcal/mol

O=C(C([CH3:1])=[O:2])C(F)([SiH3])Br → O=C(C(=[CH2:1])[OH:2])C(F)([SiH3])Br ([1,3] hydrogen shift): broken C1–H3; formed O2–H3; barrier 72.1 ± 0.7 kcal/mol   energy change 5.0 ± 0.6 kcal/mol


CC(C)[C:1]1([CH3:2])C[P:3]1N → CC(C)[C:1](C[PH:3]N)=[CH2:2] (rearrangement): broken C1–P3, C2–H4; formed P3–H4; barrier 48.7 ± 0.6 kcal/mol   energy change 3.4 ± 0.6 kcal/mol

CC(C)C1(C)[CH2:1][P:2]1[NH2:3] → CC(C)C(C)([CH3:1])[P:2]=[NH:3] (rearrangement): broken C1–P2, N3–H4; formed C1–H4; barrier 61.0 ± 2.1 kcal/mol   energy change 4.6 ± 0.6 kcal/mol